Isomers, calculated energies in kcal/mol (gas phase, electronic energies; best shapes found)

isomer,energy
C=C1C(OC)=C(C)C1C,0.0
C=C=C(OC)/C(C)=C/C,8.8 ± 0.4
COC1=C(C)[C@H]2C[C@@]12C,18.6 ± 0.4
CO[C@]12C[C@H]1C(C)=C2C,22.1 ± 0.4
COC1=C2[C@H](C)[C@]2(C)C1,50.2 ± 0.4

isomer,energy
NC1=C(Cl)C(O)CC1,0.0
CCC(N)(Cl)C=C=O,10.2 ± 0.6
CCC(N)(Cl)C#CO,43.0 ± 0.6
CCC([NH3+])(Cl)C#C[O-],52.6 ± 0.6

isomer,energy
C=CN(C)[C@H]1BC[C@@H]1F,0.0
C=C/[N+](C)=C\C1(F)[BH2-]C1,0.5 ± 0.6
C=C/[N+](C)=C\[BH2-]/C=C/F,6.7 ± 0.6

isomer,energy
C=CC(/C=N/C)=N/N,0.0
C=C/C(=C/NC)N=N,5.4 ± 0.6
C=C=C(/C=N/C)NN,24.1 ± 0.6

isomer,energy
O=C=C1CCC=NC1=O,0.0
O=C=C1CC2CN=C1O2,74.9 ± 0.6
O=CC1=C2N=CC(C1)O2,78.6 ± 0.6
O=C=C1CC2[CH-][NH+]=C1O2,81.5 ± 0.6

isomer,energy
N#CNCC=O,0.0
O=NC1=CCN1,72.3 ± 2.0
C1NC2=NOC12,96.0 ± 0.4

isomer,energy
C=C/C=N/N=C/NO,0.0
C=C[C@H]1N=N[C@@H]1NO,20.9 ± 0.6
C=C[C@H]1[NH+]=N[C@@H]1N[O-],50.2 ± 0.6

isomer,energy
CBO/C(Cl)=C(\O)CF,0.0
CB1OC(Cl)[C-](CF)[OH+]1,19.2 ± 0.6
C[BH-]([OH2+])OC(Cl)=C=CF,25.5 ± 0.6

isomer,energy
CC#CN1C=CC=CC1,0.0
C=C/C=C\C=N/C#CC,9.3 ± 0.6
CC1=C=NC[C@@H]2C=C[C@H]12,22.4 ± 0.6
CC#CN1C[C@H]2C=C[C@H]21,38.4 ± 0.6

isomer,energy
CCC1(SPN)CCNO1,0.0
C=NOC(C)(CC)SPN,9.0 ± 0.7
CCC(=S)CCNOPN,11.0 ± 0.7